Ring opening: 12 computed examples (gas phase, no zero-point energy; closed-shell steps only; from a machine-learned potential)

(barrier, reaction energy; kcal/mol)
- C=NSC1(C)NC(O)=C1C → C=NS/C(C)=C(\C)C(=N)O: 24.1 ± 0.7, -23.1 ± 0.7
- C=NC1=C(C)NN1 → C=NC(=N)C(C)=N: 26.3 ± 0.5, -40.4 ± 0.5
- C=CC1CC=C1[SiH3] → C=C/C=C(\[SiH3])C=C: 30.2 ± 0.5, -12.3 ± 0.5
- CCC1=C(N=C(C)C)NC1 → C=C(CC)C(=N)N=C(C)C: 30.2 ± 0.7, -21.2 ± 0.7
- CCCC1N/C(=C/F)O1 → CCC/C=[NH+]/C([O-])=C/F: 30.5 ± 0.7, -0.5 ± 0.6
- C=NC1=C[BH2-]C2=C1C(=O)C2=[NH2+] → C=NC1=C[BH2-]C([C]N)=C1C#[O+]: 31.7 ± 0.8, +17.9 ± 0.8
- CNC[C@@](O)(C(C)=O)[C@H]1OP1 → CNCC(O)(/C=[PH+]/[O-])C(C)=O: 35.3 ± 0.8, -7.0 ± 0.8
- O[C@@]12C[C@]1(Cl)SS2 → [OH+]=C1CC1(Cl)S[S-]: 36.8 ± 2.1, +35.8 ± 2.1
- COB(C)C1(C)CN1 → C=[NH+]/C(C)=[B-](\C)OC: 38.0 ± 0.6, +7.5 ± 0.6
- CC1(C)NC1(CS)O[SiH3] → C[C-](C)/[NH+]=C(\CS)O[SiH3]: 48.5 ± 0.7, +28.1 ± 0.7
- CN1OCN=NC1=S → C[N-]OC/N=N/C#[S+]: 54.2 ± 0.6, +45.6 ± 2.1
- CSC1=NN(C)CN1 → [CH2-]/[NH+]=C(/N=N/C)SC: 66.5 ± 2.1, +37.6 ± 0.6